Isomers, calculated energies in eV (gas phase, no zero-point energy; best shapes found; ±0.02 eV)

C#CC1(C)CC=CN1  0.00
C=C1N2C=CCC12C  0.20
C#CC(=C)CCC=N  0.34
C#CC(=C)C/C=C\N  0.40